Hydrogen shift, calculated (electronic energies, gas phase; closed-shell steps only; from a machine-learned potential, ±0.6 kcal/mol)

barrier, reaction energy in kcal/mol
Cc1cccc(O)c1N>>CC1=C(N)C(=O)CC=C1  72  +15
CN1C=CCCC1=O>>C[N+]1=CCCC=C1[O-]  63  +39
C1=NCNON1>>C1=NC[NH2+]O[N-]1  49  +28
CCC1COCON1>>CCC1[CH-]OCO[NH2+]1  87  +72
O=C(C[O-])Cc1ccco1>>O=C(CO)Cc1[c-]cco1  12  +11
O=C[C@]1(Cl)CN[C@@H]2C[C@H]1C2>>O=C[C@]1(Cl)C[NH2+][C@H]2[CH-][C@@H]1C2  78  +77